Lowest calculated barriers found (gas phase, no zero-point energy; reactants and products apart; closed-shell steps only; from a machine-learned potential)

product, barrier, reaction energy (kJ/mol)

Reactions of C=C=C(CC)C(C)C#N
C=CC#N.CC#CCC	236 ± 3	98 ± 3
C=C1[C@H](CC)[C@]1(C)C#N	326 ± 3	18 ± 3
CCC1=CCCC1C#N	442 ± 3	-123 ± 3


Reactions of O/N=C/CPO
C=CN(O)PO	173 ± 2	27 ± 2
N#CCPO.O	267 ± 2	-123 ± 2
ON/C=C\PO	271 ± 2	58 ± 2


Reactions of C#C[C@H](O)[C@@H]1C[C@H]1C
C#C.C[C@@H]1C[C@H]1C=O	301 ± 1	50 ± 1
C=C=CO.CC1C=C1	305 ± 1	211 ± 1
C#C[C@@H]1O[C@H]1CCC	315 ± 1	16 ± 1
C=C1O[C@@H]1[C@@H]1C[C@H]1C	325 ± 1	4 ± 1
C#C/C=C1\CC1C.O	330 ± 1	78 ± 1


Reactions of N=C1OC1=C=O.NCCC(=O)O
N=C1OC1C(=O)OC(=O)CCN	4 ± 4	-189 ± 4
N=C1O/C1=C(/O)OC(=O)CCN	18 ± 4	-75 ± 4
N=C=C(O)C(=O)OC(=O)CCN	106 ± 4	-219 ± 4


Reactions of COC(F)(S)NSC
COC(=S)NSC.F	107 ± 2	-25 ± 2
CO/C(S)=N/SC.F	146 ± 2	13 ± 2
CO/C(F)=N/SC.S	192 ± 2	37 ± 2


Reactions of C=C1SC2C=C(C2)C1(C)C
C=C=S.CC(C)=C1C=CC1	110 ± 3	24 ± 3
C=C1SC2(C=CC2)C1(C)C	110 ± 9	-97 ± 3
C=C1C=CSC(=C)C1(C)C	114 ± 3	-207 ± 3